Calculated start, saddle point and product (gas phase, no zero-point energy; ±0.6 kcal/mol)

O/C=N/OC1CO1 → O=CNOC1CO1 ([1,3] hydrogen shift)

Start (Å)
O -0.812 -3.114 -0.833
C -0.301 -2.089 -0.140
N -0.132 -0.953 -0.683
O 0.448 -0.068 0.260
C 0.304 1.216 -0.224
C 0.365 2.280 0.758
O -0.875 1.896 0.127
H -1.007 -2.798 -1.724
H -0.049 -2.320 0.886
H 0.618 1.333 -1.252
H 0.742 3.254 0.480
H 0.440 2.006 1.801

Saddle point (Å), 41.3 kcal/mol above the start
O -1.169 -2.799 -0.897
C -0.811 -1.938 -0.025
N 0.102 -1.201 -0.599
O 0.847 -0.226 0.074
C 0.378 1.027 -0.293
C 0.545 2.082 0.686
O -0.746 1.495 0.405
H -0.198 -2.070 -1.527
H -1.198 -1.851 0.981
H 0.369 1.196 -1.362
H 0.662 3.107 0.363
H 0.957 1.819 1.650

Product (Å), -3.5 kcal/mol from the start
O -1.309 -3.010 -0.547
C -0.887 -1.961 -0.133
N 0.006 -1.187 -0.852
O 0.753 -0.284 -0.071
C 0.291 1.003 -0.313
C 0.488 1.961 0.755
O -0.814 1.417 0.445
H 0.616 -1.698 -1.475
H -1.195 -1.480 0.804
H 0.264 1.267 -1.362
H 0.615 3.009 0.523
H 0.911 1.607 1.685

Bond lengths, start to saddle to product (Å; atoms in order): O1-H8 0.96, 1.37, 2.51; N3-H8 2.29, 1.31, 1.01


C/C=C(\PCC)C(C)N → C=C.CCC(=P)C(C)N (loss of ethylene)

Start (Å)
C 0.112 0.798 -2.524
C 0.130 1.107 -1.059
C -0.405 0.378 -0.067
P -1.214 -1.222 -0.450
C 0.111 -2.387 0.122
C 1.290 -2.402 -0.845
C -0.363 0.825 1.389
C 0.635 1.935 1.676
N -1.673 1.259 1.891
H -0.456 -0.102 -2.748
H 1.129 0.667 -2.897
H -0.325 1.629 -3.079
H 0.648 2.024 -0.796
H -2.008 -1.298 0.719
H -0.353 -3.374 0.168
H 0.444 -2.136 1.129
H 2.039 -3.129 -0.533
H 0.966 -2.663 -1.852
H 1.767 -1.423 -0.889
H -0.080 -0.041 1.993
H 0.658 2.123 2.747
H 1.636 1.670 1.338
H 0.340 2.863 1.183
H -2.351 0.514 1.796
H -2.008 2.023 1.314

Saddle point (Å), 53.2 kcal/mol above the start
C -0.058 0.340 -2.440
C 0.335 0.535 -0.986
C -0.603 0.278 0.057
P -1.607 -1.098 -0.219
C 0.233 -2.574 -0.334
C 1.428 -1.944 -0.700
C -0.414 0.852 1.458
C 0.779 1.782 1.603
N -1.603 1.564 1.946
H -0.511 -0.638 -2.603
H 0.819 0.414 -3.081
H -0.780 1.096 -2.748
H 0.986 1.392 -0.837
H -1.962 -1.321 1.140
H -0.261 -3.199 -1.063
H 0.100 -2.880 0.695
H 2.173 -1.748 0.061
H 1.803 -2.074 -1.706
H 1.075 -0.478 -0.811
H -0.268 0.010 2.142
H 0.851 2.103 2.638
H 1.710 1.293 1.319
H 0.659 2.673 0.983
H -2.404 0.945 1.911
H -1.813 2.321 1.304

Product (Å), 25.6 kcal/mol from the start
C -0.687 0.357 -2.372
C -0.274 0.757 -0.965
C -1.059 0.136 0.161
P -2.151 -1.108 -0.145
C 1.476 -2.486 -0.517
C 2.589 -1.851 -0.881
C -0.803 0.712 1.546
C 0.680 0.767 1.884
N -1.372 2.050 1.723
H -0.564 -0.713 -2.530
H -0.075 0.878 -3.107
H -1.732 0.600 -2.563
H -0.323 1.846 -0.865
H -2.542 -1.310 1.205
H 0.763 -2.844 -1.246
H 1.240 -2.663 0.523
H 3.298 -1.491 -0.149
H 2.823 -1.676 -1.922
H 0.776 0.491 -0.815
H -1.299 0.068 2.270
H 0.803 1.092 2.915
H 1.143 -0.211 1.758
H 1.204 1.474 1.242
H -2.347 2.051 1.453
H -0.899 2.719 1.127

Changing bonds at start, saddle and product (Å; atoms numbered as listed): P4-C5 1.85, 2.36, 3.90; C6-H19 1.09, 1.51, 2.96; C2-H19 3.02, 1.27, 1.09


COC(NOc1ccccc1)C(=O)O → C.O=C(O)C(=O)NOc1ccccc1 (loss of methane)

Start (Å)
N -0.046 -1.364 -0.106
C 0.007 -1.420 1.345
C -1.196 -2.153 1.931
O -1.812 -3.000 1.345
O -1.464 -1.753 3.180
O -1.109 -0.457 -0.415
C -0.671 0.682 -1.050
C 0.629 0.883 -1.496
C 0.940 2.081 -2.138
C -0.024 3.059 -2.335
C -1.323 2.838 -1.882
C -1.650 1.655 -1.239
O 1.116 -2.163 1.746
C 2.331 -1.438 1.614
H -0.414 -2.255 -0.430
H 0.038 -0.394 1.717
H -2.198 -2.295 3.496
H 1.371 0.116 -1.353
H 1.950 2.240 -2.489
H 0.229 3.982 -2.835
H -2.085 3.591 -2.029
H -2.653 1.465 -0.881
H 2.491 -1.128 0.581
H 2.319 -0.559 2.262
H 3.126 -2.108 1.924

Saddle point (Å), 88.4 kcal/mol above the start
N -0.110 -1.606 -0.300
C 0.050 -1.786 1.135
C -1.276 -2.015 1.890
O -2.225 -2.567 1.414
O -1.193 -1.568 3.150
O -1.110 -0.598 -0.472
C -0.644 0.530 -1.106
C 0.674 0.737 -1.490
C 1.010 1.937 -2.115
C 0.051 2.911 -2.357
C -1.268 2.682 -1.969
C -1.619 1.497 -1.344
O 0.907 -2.729 1.454
C 2.375 -0.690 1.969
H -0.558 -2.438 -0.672
H 0.445 -0.780 1.537
H -2.020 -1.807 3.589
H 1.413 -0.029 -1.317
H 2.035 2.103 -2.415
H 0.323 3.835 -2.845
H -2.027 3.428 -2.158
H -2.637 1.299 -1.039
H 2.252 -0.942 0.931
H 1.813 -1.194 2.736
H 3.237 -0.103 2.258

Product (Å), -7.5 kcal/mol from the start
N -0.260 -1.890 -0.518
C -0.419 -2.522 0.693
C -1.349 -1.802 1.670
O -2.359 -2.286 2.089
O -0.859 -0.605 2.018
O -1.317 -1.047 -0.867
C -0.918 0.267 -1.090
C 0.394 0.703 -1.023
C 0.661 2.046 -1.281
C -0.364 2.928 -1.595
C -1.675 2.466 -1.652
C -1.961 1.132 -1.400
O 0.155 -3.540 0.985
C 2.874 -0.662 1.638
H 0.004 -2.491 -1.288
H 1.794 -0.603 1.554
H -1.480 -0.218 2.652
H 1.188 0.020 -0.766
H 1.682 2.396 -1.230
H -0.145 3.967 -1.794
H -2.481 3.144 -1.894
H -2.971 0.751 -1.440
H 3.287 -1.153 0.760
H 3.135 -1.236 2.522
H 3.284 0.341 1.721

Changing bonds at start, saddle and product (Å; atoms numbered as listed): C2-H16 1.09, 1.15, 3.05; O13-C14 1.42, 2.56, 4.01; C14-H16 2.52, 1.98, 1.09